Lowest calculated barriers found (gas phase, electronic energies; reactants and products apart; machine-learned potential, ±0.6 kcal/mol)

# C=CO.ClC[SiH2]Cl

| product | barrier (kcal/mol) | reaction energy (kcal/mol) |
|---|---|---|
| C=CO[SiH2]CCl.Cl | 19.8 | 2.9 |
| C=CO[SiH](Cl)CCl.[H][H] | 34.4 | -19.2 |
| OC(Cl)C[SiH2]CCl | 35.9 | 3.8 |
| C=CO[SiH2]Cl.CCl | 45.5 | -24.1 |


# C=CO.O=C(O)C[SiH2]Cl

| product | barrier (kcal/mol) | reaction energy (kcal/mol) |
|---|---|---|
| O=C(O)C[SiH](Cl)CCO | 37.0 | -31.2 |
| CC(O)O/C(O)=C\[SiH2]Cl | 37.8 | -1.4 |
| C=COC(O)(O)C[SiH2]Cl | 38.5 | 2.6 |
| OCCO/C(O)=C\[SiH2]Cl | 50.6 | 8.5 |
| O/C=C/C(O)(O)C[SiH2]Cl | 69.5 | 1.4 |


# C=CO.O=C(O)[SiH2]Cl

| product | barrier (kcal/mol) | reaction energy (kcal/mol) |
|---|---|---|
| CC=O.O=C(O)[SiH2]Cl | 9.3 | -9.3 |
| O=CCC(O)(O)[SiH2]Cl | 21.5 | -10.7 |
| C=CO[SiH2]Cl.O.[C-]#[O+] | 21.9 | -18.4 |
| CC(O)OC(=O)[SiH2]Cl | 23.4 | -19.6 |
| C=CO[SiH](Cl)C(=O)O.[H][H] | 36.2 | -19.5 |
| O=C(OCCO)[SiH2]Cl | 44.9 | -10.2 |


# C#C[SiH2]Cl.C=CO

| product | barrier (kcal/mol) | reaction energy (kcal/mol) |
|---|---|---|
| O=CC/C=C/[SiH2]Cl | 22.8 | -39.1 |
| C=CO[SiH2]C(=C)Cl | 42.0 | -22.8 |
| C=CO/C=C/[SiH2]Cl | 50.8 | -26.1 |


# C=CO.S[SiH2]Cl

| product | barrier (kcal/mol) | reaction energy (kcal/mol) |
|---|---|---|
| C=CO[SiH2]S.Cl | 18.0 | 1.1 |
| Cl.O=CC[SiH2]S | 22.7 | 13.3 |
| OC(S)C[SiH2]Cl | 34.9 | -6.6 |
| OCC[SiH](S)Cl | 35.8 | -29.4 |
| OCCS[SiH2]Cl | 54.7 | -18.7 |


# C=CO.Cl[SiH2]C1CCC1

| product | barrier (kcal/mol) | reaction energy (kcal/mol) |
|---|---|---|
| C1CCC1.C=CO[SiH2]Cl | 44.2 | -22.3 |
| C[C@H](O)[Si@@H](Cl)C1CCC1 | 54.2 | -26.6 |